Computed reactions, easiest found (gas phase, no zero-point energy; reactants and products apart; closed-shell steps only)

# C=CC1(C)N(F)CNN1C

| product | barrier (kcal/mol) | reaction energy (kcal/mol) | kind |
|---|---|---|---|
| C=CC1(C)N=CNN1C.F | 48.5 ± 0.7 | -40.9 ± 0.7 | loss of hydrogen fluoride |
| C=NNCN(F)/C(C)=C/C | 50.7 ± 0.7 | 6.0 ± 0.7 |  |
| C=CF.CC1=NCNN1C | 54.6 ± 2.1 | -32.1 ± 0.7 |  |
| C=[C-]C1(C)N(F)CN[NH+]1C | 68.3 ± 0.7 | 67.8 ± 0.7 | [1,3] hydrogen shift |
| C=CC(=C)N(F)CNNC | 70.0 ± 0.7 | 12.7 ± 0.7 |  |

# CC1CCCN1.O=C1S/C1=N/S

| product | barrier (kcal/mol) | reaction energy (kcal/mol) | kind |
|---|---|---|---|
| C[C@H]1C[C@@H](C(=O)/C(S)=N\S)CN1 | 31.1 ± 0.9 | -35.8 ± 0.8 |  |